Lowest calculated barriers found (gas phase, no zero-point energy; reactants and products apart; closed-shell steps only; machine-learned potential)

reaction, reaction energy, barrier (kJ/mol)
CCN1CCS1.O=C=CC(=S)Cl>>CCN1SCCC(C(=S)Cl)C1=O  -230 ± 4  158 ± 9
CCN1CCS1.O=C=CC(=S)Cl>>O=C/C=C(/Cl)SCCN1CCS1  -46 ± 4  250 ± 4
C=C(C)C(NN)C(C)=C=O>>C=C(C)/C=N\N.CC#CO  173 ± 3  200 ± 3
C=C(C)C(NN)C(C)=C=O>>C=C(C)[C@@H]1NNC(=O)[C@H]1C  -145 ± 3  204 ± 3
C=C(C)C(NN)C(C)=C=O>>C=C(C)[C@@H]1N(N)[C@]1(C)C=O  25 ± 3  233 ± 9
C=C(C)C(NN)C(C)=C=O>>C#CC.C/C(C=O)=C/NN  106 ± 3  322 ± 3
C[C@H](N[C@H](N)O)[C@@H](C)O>>C[C@H](NC=O)[C@@H](C)O.N  -20 ± 3  159 ± 3
C[C@H](N[C@H](N)O)[C@@H](C)O>>C[C@H](NC=N)[C@@H](C)O.O  22 ± 3  186 ± 3
C[C@H](N[C@H](N)O)[C@@H](C)O>>C[C@H](N)[C@@H](C)O.N=CO  40 ± 3  214 ± 3
C[C@H](N[C@H](N)O)[C@@H](C)O>>CC=O.CCNC(N)O  64 ± 3  397 ± 3
C[C@H](N[C@H](N)O)[C@@H](C)O>>C[C@@H](O)CCN[C@H](N)O  9 ± 3  475 ± 3
CONC(=O)C(C)SC>>C=O.CSC(C)C(=N)O  -63 ± 3  212 ± 3
CONC(=O)C(C)SC>>C/C=C(\O)NOC.C=S  198 ± 3  238 ± 3
CONC(=O)C(C)SC>>CON/C(O)=C(/C)SC  72 ± 3  287 ± 3
CONC(=O)C(C)SC>>CCSC.CON=C=O  121 ± 3  350 ± 3
O=N[C@@]12C=C[C@@H](C1)[C@@H](O)O2>>O=CO.O=NC1=CC=CC1  -43 ± 9  121 ± 9
O=N[C@@]12C=C[C@@H](C1)[C@@H](O)O2>>O=C[C@H]1C=C[C@](O)(N=O)C1  -47 ± 3  178 ± 3
C[C@@H]1[C@@H](C)NN[C@@H]1S>>C[C@@H]1[C@@H](C)N[NH2+][C@@H]1[S-]  73 ± 2  124 ± 2
C[C@@H]1[C@@H](C)NN[C@@H]1S>>C[C@H]1C=NN[C@@H]1C.S  29 ± 2  167 ± 2
C[C@@H]1[C@@H](C)NN[C@@H]1S>>CCC(C)NNC=S  -4 ± 2  302 ± 2
C[C@@H]1[C@@H](C)NN[C@@H]1S>>C[C@H]1N[NH2+][C-](S)[C@@H]1C  201 ± 2  332 ± 2